Calculated reactions (gas phase, no zero-point energy; relative to separate molecules; closed-shell steps only)

N#CC1=[CH:1][NH:2][S:3]1.O1[C@H]2[C@H]([C:5]#[CH:4])N12>>N#CC1=[S:3]2([C:5](C3C4ON43)=[CH2:4])=[N:2][CH:1]12
broken N2–H6; formed C1–S3, S3–C5, H6–C4
barrier 139 ± 4 kJ/mol

C#C[C@H]1[C@@H:3]2O[N:4]12.N#CC1=C[NH:1][S:2]1>>C#CC1/[C:3](=[S+:2]\[C-](C#N)C=[NH:1])O[NH:4]1
broken N1–S2, C3–N4, C3–H5; formed S2–C3, N4–H5
barrier 198 ± 4 kJ/mol

---

CC[NH:1][CH:2](CSC)[NH2:3]>>CC[NH2:1].CSC[CH:2]=[NH:3]
broken N1–C2, N3–H4; formed N1–H4
barrier 235 ± 2 kJ/mol

CC[NH:1][CH:2](CSC)[NH2:3]>>CC/[N:1]=[CH:2]/CSC.[NH3:3]
broken N1–H4, C2–N3; formed N3–H4
barrier 241 ± 2 kJ/mol

CCN[CH:1](N)[CH2:2][S:3]C>>CCN[C:1](N)=[CH2:2].C[SH:3]
broken C1–H4, C2–S3; formed S3–H4
barrier 311 ± 3 kJ/mol

---

CN[C:1]1=C(C)[S:2][CH2:3]C1>>CN[C:1]1(C(C)=[S:2])C[CH2:3]1
broken S2–C3; formed C1–C3
barrier 250 ± 9 kJ/mol

C[NH:1]C1=[C:2](C)SCC1>>C/[N:1]=C1\CCS[CH:2]1C
broken N1–H3; formed C2–H3
barrier 281 ± 2 kJ/mol

CNC1=C(C)[S:1][CH2:2][CH2:3]1>>CN/C(C(C)=[S:1])=[CH:3]/[CH3:2]
broken S1–C2, C3–H4; formed C2–H4
barrier 323 ± 2 kJ/mol

CN[C:1]1=C(C)[S:2][CH2:3][CH2:4]1>>CN[CH:1](C(C)=[S:2])[CH:4]=[CH2:3]
broken S2–C3, C4–H5; formed C1–H5
barrier 340 ± 3 kJ/mol

---

CC[C@@:1]1(C(C)C)N[C@@H:2]1F>>CC/[C:1](=[NH+]/[CH-:2]F)C(C)C
broken C1–C2
barrier 198 ± 3 kJ/mol

CC[C@@]1(C(C)C)[NH:1][C@@H:2]1[F:3]>>CCC1(C(C)C)[N:1]=[CH:2]1.[FH:3]
broken N1–H4, C2–F3; formed F3–H4
barrier 252 ± 3 kJ/mol

CC[C@@:1]1(C(C)C)[NH:2][C@@H:3]1F>>CC[CH:1](C(C)C)/[N:2]=[CH:3]/F
broken C1–C3, N2–H4; formed C1–H4
barrier 263 ± 3 kJ/mol

---

ClOCN1[C@H:2]([CH3:1])[C@@H:3]1[O:4][Cl:5]>>ClOCN([CH:2]=[CH2:1])[CH:3]=[O:4].[ClH:5]
broken C1–H6, C2–C3, O4–Cl5; formed Cl5–H6
barrier 95 ± 9 kJ/mol

C[C@@H:1]1[C@H:2]([O:3][Cl:4])[N:5]1COCl>>C/[CH:1]=[N:5]\COCl.[CH:2](=[O:3])[Cl:4]
broken C1–C2, C2–N5, O3–Cl4; formed C2–Cl4
barrier 114 ± 9 kJ/mol

C[C@@H]1[C@H](OCl)N1[CH2:1][O:2][Cl:3]>>C[C@@H]1[C@H](OCl)N1[C@H:1]([OH:2])[Cl:3]
broken C1–H4, O2–Cl3; formed C1–Cl3, O2–H4
barrier 222 ± 3 kJ/mol

---

FC1=C[CH2:1][NH:2][C@H:3]2C[C@@H:4]12>>F/C(C=[CH2:1])=[CH:4]/C[CH:3]=[NH:2]
broken C1–N2, C3–C4
barrier 114 ± 2 kJ/mol

FC1=[CH:1]C[NH:2][C@H:3]2C[C@@H:4]12>>FC1=[CH:4]C[CH:3]=[N:2]C[CH2:1]1
broken N2–H5, C3–C4; formed C1–H5
barrier 180 ± 3 kJ/mol

FC1=C[CH2:1]N[C@H:2]2C[C@@H:3]12>>FC1=[CH:3]C[CH2:2]N[CH:1]=C1
broken C1–H4, C2–C3; formed C2–H4
barrier 286 ± 2 kJ/mol

FC1=CCN[C@H:1]2[CH2:2][C@@H:3]12>>FC1=CCN[CH2:1][CH:2]=[CH:3]1
broken C1–C3, C2–H4; formed C1–H4
barrier 301 ± 3 kJ/mol

FC1=[CH:1]C[NH:2][C@@H:3]2C[C@H:4]12>>FC1=[CH:4]C[CH2:3][N:2]2C[CH:1]12
broken N2–H5, C3–C4; formed C1–N2, C3–H5
barrier 327 ± 2 kJ/mol

C1=[C:2]([F:1])[C@@H:3]2C[C@@H]2NC1>>C1=[C:2]=[C:3]2CC2NC1.[FH:1]
broken F1–C2, C3–H4; formed F1–H4
barrier 389 ± 2 kJ/mol